Calculated barriers for different R in [R]CC(N)(O)c1ccco1 (loss of water) (gas phase, no zero-point energy; products apart; lowest routes found; ±0.8 kcal/mol)

R = chloromethyl: NC(O)(CCCl)c1ccco1 → N=C(CCCl)c1ccco1.O

barrier, reaction energy (kcal/mol)
R = dimethylphosphino, 51.4, 8.1
R = 2-thienyl, 52.2, 10.1
R = chloromethyl, 52.6, 8.4
R = propynyl, 52.9, 9.7
R = cyanomethyl, 54.2, 8.4
R = aminomethyl, 54.2, 11.1